Computed reactions, easiest found (gas phase, electronic energies; relative to separate molecules; products apart, ions in contact; closed-shell steps only; machine-learned potential, ±0.6 kcal/mol)

BrCCC1CC1.CO

| product | barrier (kcal/mol) | reaction energy (kcal/mol) |
|---|---|---|
| Br.C=O.CCC1CC1 | 59.1 | 13.7 |

* * *

CO.O=CCCBr

| product | barrier (kcal/mol) | reaction energy (kcal/mol) |
|---|---|---|
| COC(O)CCBr | 33.5 | -16.2 |
| CCBr.COC=O | 64.3 | -15.5 |

* * *

CC(=O)NCCBr.CN=[N+]=[N-]

| product | barrier (kcal/mol) | reaction energy (kcal/mol) |
|---|---|---|
| CN1N=NC(C)(NCCBr)O1 | 46.6 | 29.0 |
| CN=[N+]=NCCNC(C)=O.[Br-] | 59.7 | 25.3 |
| C/N=N\N(Br)CCNC(C)=O | 63.5 | 16.4 |

* * *

CCBr.CN=[N+]=[N-]

| product | barrier (kcal/mol) | reaction energy (kcal/mol) |
|---|---|---|
| CC[N-]/[N+](Br)=N/C | 52.3 | 24.7 |
| CCN=[N+]=NC.[Br-] | 59.0 | 23.8 |